Calculated start, saddle point and product (gas phase, electronic energies; ±0.03 eV)

C=NC(C)/C(=C/N)NC → C/N=C1\[C@H](C)N(C)[C@H]1N

Reactant (Å):
C -0.2 1.6 2.4
N -0.9 1.3 1.3
C -0.7 -0.1 0.8
C -2.1 -0.7 0.7
C -0.0 0.0 -0.5
C -0.5 -0.4 -1.7
N 0.2 -0.4 -2.9
N 1.3 0.6 -0.5
C 2.3 -0.4 -0.3
H 0.4 0.8 2.9
H -0.3 2.6 2.8
H -0.1 -0.7 1.5
H -2.1 -1.7 0.3
H -2.6 -0.7 1.7
H -2.8 -0.1 0.0
H -1.5 -0.9 -1.8
H 1.0 0.3 -2.8
H -0.3 -0.3 -3.7
H 1.4 1.3 0.2
H 2.2 -1.0 0.6
H 3.3 0.1 -0.3
H 2.3 -1.1 -1.2

Transition state (Å), 1.94 eV above it:
C -0.7 -1.8 0.6
N -0.3 -0.8 1.4
C -0.7 0.5 0.8
C -0.6 1.6 1.8
C 0.4 0.4 -0.3
C 1.7 0.5 0.2
N 2.7 0.1 -0.6
N 0.2 -0.4 -1.3
C -1.0 -0.2 -2.1
H -1.8 -1.8 0.3
H -0.4 -2.8 1.0
H -1.7 0.5 0.4
H -1.3 1.6 2.6
H -0.6 2.6 1.3
H 0.4 1.6 2.4
H 1.9 1.0 1.1
H 3.6 0.2 -0.3
H 2.5 -0.4 -1.5
H -0.2 -1.5 -0.5
H -1.9 0.0 -1.5
H -1.3 -1.2 -2.6
H -0.9 0.5 -2.9

Product (Å), at 0.28 eV:
C -0.1 -1.9 1.6
N 0.3 -0.6 1.2
C -0.7 0.2 0.4
C -1.4 1.3 1.1
C 0.5 0.5 -0.5
C 1.4 -0.4 0.3
N 1.8 -1.6 -0.4
N 0.7 1.1 -1.6
C -0.4 1.8 -2.3
H -1.0 -1.8 2.3
H 0.7 -2.4 2.2
H -1.4 -0.5 -0.1
H -2.0 0.9 1.9
H -2.1 1.8 0.4
H -0.7 2.0 1.5
H 2.2 0.1 0.8
H 2.8 -1.8 -0.3
H 1.7 -1.5 -1.4
H -0.4 -2.6 0.8
H -1.3 1.7 -1.7
H -0.5 1.3 -3.3
H -0.1 2.8 -2.5

Bond lengths, start to saddle to product (Å; atoms in order): N8-H19 1.01, 1.45, 4.51; C1-H19 2.74, 1.29, 1.10; N2-C6 3.49, 2.68, 1.49


C[C@@H](F)[C@@]1(Cl)C=NN1 → CC(F)/C(Cl)=C\N=N (ring opening)

Reactant (Å):
C 0.7 -1.3 1.1
C 0.3 -0.8 -0.3
F -1.0 -1.2 -0.6
C 0.2 0.8 -0.3
Cl 1.8 1.4 0.0
C -0.5 1.4 -1.4
N -1.5 1.8 -0.7
N -0.9 1.4 0.6
H 0.1 -0.9 1.9
H 1.7 -1.1 1.3
H 0.6 -2.4 1.1
H 1.0 -1.1 -1.0
H -0.4 1.6 -2.5
H -1.4 0.7 1.0

Transition state (Å), 1.26 eV above it:
C 0.7 -1.3 1.1
C 0.3 -0.8 -0.3
F -0.9 -1.2 -0.5
C 0.4 0.7 -0.5
Cl 2.1 1.2 -0.4
C -0.5 1.5 -1.3
N -1.6 1.5 -0.7
N -1.3 1.2 0.6
H 0.1 -0.8 1.9
H 1.8 -1.0 1.3
H 0.7 -2.3 1.2
H 1.0 -1.3 -1.0
H -0.2 2.0 -2.2
H -2.0 0.6 1.0

Product (Å), at -0.06 eV:
C 0.9 -1.1 1.1
C 0.5 -0.9 -0.3
F -0.8 -1.4 -0.6
C 0.6 0.6 -0.8
Cl 2.2 1.0 -1.2
C -0.3 1.5 -0.9
N -1.7 1.3 -0.5
N -1.9 0.8 0.6
H 0.2 -0.6 1.7
H 1.9 -0.7 1.3
H 0.9 -2.2 1.3
H 1.2 -1.5 -1.0
H -0.1 2.4 -1.3
H -2.9 0.7 0.7

Changing bonds at start, saddle and product (Å; atoms numbered as listed): C4-N8 1.49, 2.06, 2.88


CO[C@@H]1OC(=O)C[C@@H]1N → COC1C=CC(=O)O1.N (loss of ammonia)

Reactant (Å):
C 1.4 -1.1 -2.1
O 1.1 -0.9 -0.7
C -0.1 -0.4 -0.4
O -0.3 0.9 -1.0
C -1.0 1.7 -0.1
O -1.3 2.8 -0.3
C -1.4 0.8 1.1
C -0.4 -0.3 1.1
N 0.8 0.2 1.7
H 0.7 -1.7 -2.5
H 1.4 -0.1 -2.6
H 2.4 -1.5 -2.1
H -0.9 -1.0 -0.9
H -1.4 1.4 2.0
H -2.4 0.5 0.9
H -0.8 -1.2 1.4
H 0.7 0.1 2.7
H 1.6 -0.4 1.5

Transition state (Å), 2.34 eV above it:
C 1.6 -0.8 -1.9
O 1.1 -0.7 -0.6
C -0.2 -0.4 -0.5
O -0.5 0.8 -1.1
C -1.3 1.6 -0.2
O -1.8 2.6 -0.7
C -1.4 0.9 1.0
C -0.7 -0.4 0.9
N 0.5 -0.0 1.8
H 1.1 -1.6 -2.5
H 1.5 0.1 -2.4
H 2.7 -1.1 -1.9
H -0.8 -1.2 -1.1
H -0.1 1.0 1.8
H -2.3 1.0 1.6
H -1.1 -1.3 1.3
H 0.5 -0.5 2.7
H 1.4 -0.2 1.4

Product (Å), at 0.42 eV:
C 1.5 -0.3 -1.8
O 0.8 -0.1 -0.6
C -0.5 -0.3 -0.7
O -1.1 0.7 -1.6
C -2.0 1.4 -0.9
O -2.6 2.3 -1.4
C -2.1 0.9 0.5
C -1.2 -0.1 0.6
N 1.3 -0.9 2.5
H 1.4 -1.4 -2.1
H 1.3 0.4 -2.5
H 2.6 -0.2 -1.5
H -0.7 -1.3 -1.1
H 1.4 0.0 3.0
H -2.7 1.4 1.2
H -0.9 -0.7 1.5
H 2.0 -1.5 2.9
H 1.6 -0.7 1.6

Changing bonds at start, saddle and product (Å; atoms numbered as listed): C7-H14 1.09, 1.57, 4.39; C8-N9 1.45, 1.52, 3.26; N9-H14 2.58, 1.23, 1.01